Easiest reactions found, calculated (electronic energies, gas phase; products apart; machine-learned potential, ±1.9 kJ/mol)

From C=COCCc1ccccc1
  C=Cc1ccccc1.CC=O   barrier 211 kJ/mol; ΔE +23 kJ/mol  (loss of acetaldehyde)